Lowest calculated barriers found (gas phase, no zero-point energy; products apart; closed-shell steps only; from a machine-learned potential)

**CC/C(=C\CN)CO**
1. CCC(C=O)CCN; energy change -11.5 ± 0.6 kcal/mol, barrier 68.8 ± 0.6 kcal/mol
2. C=C/C(=C\O)CC.N; energy change 7.2 ± 0.6 kcal/mol, barrier 76.0 ± 0.6 kcal/mol  (loss of ammonia)
3. C.C=C(/C=C/N)CO; energy change 10.6 ± 0.6 kcal/mol, barrier 82.8 ± 2.1 kcal/mol  (loss of methane)
4. CC[C@@H](CO)[C@H]1CN1; energy change 9.7 ± 0.6 kcal/mol, barrier 85.9 ± 0.6 kcal/mol
5. C=O.CC/C=C\CN; energy change 20.9 ± 0.6 kcal/mol, barrier 90.2 ± 0.6 kcal/mol  (loss of formaldehyde)
6. C=C(CC)CO.C=N; energy change 21.6 ± 0.6 kcal/mol, barrier 105.0 ± 0.6 kcal/mol
**N=C=NC(O)=C=N**
1. N#C/C(O)=N\C=N; energy change -33.9 ± 0.5 kcal/mol, barrier 30.2 ± 0.5 kcal/mol  ([1,5] hydrogen shift)
2. N=C=NC(=O)C=N; energy change -33.0 ± 0.5 kcal/mol, barrier 42.4 ± 0.5 kcal/mol  ([1,3] hydrogen shift)
3. N=C=C([O-])[N+]#CN; energy change 30.9 ± 2.1 kcal/mol, barrier 42.8 ± 2.1 kcal/mol  ([1,5] hydrogen shift)
4. N=C=C=O.N=C=N; energy change 21.3 ± 0.5 kcal/mol, barrier 56.4 ± 0.6 kcal/mol
**C=CC(Cl)C(C)(C)F**
1. C=CC(Cl)C(=C)C.F; energy change 17.1 ± 0.6 kcal/mol, barrier 59.8 ± 0.6 kcal/mol  (loss of hydrogen fluoride)
2. C=CC(Cl)=C(C)C.F; energy change 12.2 ± 0.6 kcal/mol, barrier 61.0 ± 0.6 kcal/mol  (loss of hydrogen fluoride)
3. CC(C)(F)/C=C/CCl; energy change -0.6 ± 0.6 kcal/mol, barrier 62.8 ± 0.6 kcal/mol  ([1,3] shift of a group)
4. C/C=C\Cl.C=C(C)F; energy change 24.4 ± 0.6 kcal/mol, barrier 63.9 ± 0.6 kcal/mol
5. C/C=C/Cl.C=C(C)F; energy change 25.0 ± 0.6 kcal/mol, barrier 64.5 ± 0.6 kcal/mol
6. C=C=CC(C)(C)F.Cl; energy change 28.3 ± 0.6 kcal/mol, barrier 69.0 ± 2.1 kcal/mol  (loss of hydrogen chloride)
7. CC(C)(F)C1C=C1.Cl; energy change 48.5 ± 0.6 kcal/mol, barrier 76.5 ± 0.6 kcal/mol  (loss of hydrogen chloride)
**CC1(P)CC1**
1. C=CC(C)P; energy change -3.8 ± 0.3 kcal/mol, barrier 66.4 ± 0.5 kcal/mol
2. CCC(C)=P; energy change -7.9 ± 0.3 kcal/mol, barrier 69.5 ± 2.0 kcal/mol
3. C=C(P)CC; energy change -5.4 ± 0.4 kcal/mol, barrier 76.9 ± 2.0 kcal/mol
4. C.P=C1CC1; energy change 28.8 ± 0.3 kcal/mol, barrier 98.4 ± 2.0 kcal/mol  (loss of methane)
**CCC/C(=C\CF)C(C)C**
1. C=C/C(=C\CC)C(C)C.F; energy change 9.5 ± 0.7 kcal/mol, barrier 60.1 ± 0.7 kcal/mol  (loss of hydrogen fluoride)
2. C=C.C=C(CCF)C(C)C; energy change 26.0 ± 0.7 kcal/mol, barrier 60.4 ± 0.7 kcal/mol  (loss of ethylene)
**C/N=C(/OC)PNO**
1. C/N=C(/OC)P=N.O; energy change -21.9 ± 0.6 kcal/mol, barrier 45.7 ± 0.6 kcal/mol  (loss of water)
2. C/N=C(/OC)[PH](=N)O; energy change -49.5 ± 0.6 kcal/mol, barrier 46.2 ± 2.1 kcal/mol  ([1,2] shift of a group)
3. CNC(=P)OC.N=O; energy change 37.3 ± 0.6 kcal/mol, barrier 52.3 ± 0.6 kcal/mol
4. CN=C=PNO.CO; energy change 28.6 ± 0.6 kcal/mol, barrier 60.3 ± 0.6 kcal/mol  (loss of methanol)
5. CN/C(OC)=P/NO; energy change 8.0 ± 0.6 kcal/mol, barrier 72.3 ± 0.6 kcal/mol